Calculated relative energies of isomers, kJ/mol (gas phase, no zero-point energy; best shapes found)

| isomer | energy |
|---|---|
| CC1NC=C1OC(=S)C#N | 0 |
| CC1NC=C1C(=C=O)N=S | 84 ± 9 |
| C/C=C(/C=N)OC#CN=S | 230 ± 9 |
| CC1NC=C1OC#CN=S | 312 ± 9 |
| CC1NC=C1O[C]C1=NS1 | 378 ± 9 |

| isomer | energy |
|---|---|
| CC1=NC(C)(O)CC1 | 0 |
| C=C(C)/N=C(\C)CO | 101 ± 2 |
| C=C1CCC(C)N1O | 194 ± 2 |
| C=C(C)N(O)C(=C)C | 272 ± 2 |

| isomer | energy |
|---|---|
| C[BH-]1[SH+]C(C)C2(Cl)CCCC12 | 0 |
| CBSC(C)/C(Cl)=C\CCC | 13 ± 3 |
| CCCC1[BH-](C)[SH+]C(C)=C1Cl | 66 ± 3 |

| isomer | energy |
|---|---|
| CC(C)C1(C)CN=CS1 | 0 |
| CC1(C)C=NCC1(C)S | 24 ± 3 |
| CSC1(C)CNC=C1C | 37 ± 3 |
| CC1(C)[C@H]2NC[C@]1(C)S2 | 71 ± 3 |
| CC(=S)CNC=C(C)C | 97 ± 3 |

| isomer | energy |
|---|---|
| C=CC(OC/C=C\Br)ON=O | 0 |
| C=CC(OC/C=C\Br)[N+](=O)[O-] | 5 ± 3 |
| O=NOC/C=C\OC/C=C\Br | 14 ± 3 |
| C=C/C(OC/C=C\Br)=[N+](/[O-])O | 45 ± 3 |
| C=CC1OCC=CO[N+]1([O-])Br | 133 ± 3 |

| isomer | energy |
|---|---|
| CO/C(CCO)=N/O | 0 |
| COC1(O)CCON1 | 3 ± 2 |
| CO/C(CCO)=N\O | 19 ± 2 |
| COC1(NO)CCO1 | 74 ± 2 |